Calculated start, saddle point and product (gas phase, electronic energies; ±0.018 eV)

C=C1NCC1=S → C=C1N[C@@H]2S[C@H]12

Reactant (Å):
C -0.78 -1.73 -0.50
C -0.28 -0.51 -0.26
N -0.81 0.81 -0.30
C 0.42 1.36 0.34
C 1.04 -0.03 0.20
S 2.49 -0.67 0.44
H -0.13 -2.58 -0.41
H -1.81 -1.87 -0.80
H -1.70 0.98 0.14
H 0.31 1.65 1.38
H 0.90 2.15 -0.23

Transition state (Å), 2.18 eV above it:
C -0.89 -1.66 -0.31
C -0.32 -0.47 -0.18
N -0.78 0.87 -0.45
C 0.42 1.38 -0.02
C 1.04 0.08 0.24
S 2.58 -0.60 0.31
H -0.31 -2.53 -0.04
H -1.89 -1.78 -0.69
H -1.68 1.23 -0.19
H 0.72 0.62 1.28
H 0.73 2.41 0.06

Product (Å), at +0.25 eV:
C -1.16 -1.54 0.12
C -0.43 -0.44 0.05
N -0.62 0.81 -0.63
C 0.65 1.30 -0.12
C 0.84 0.05 0.68
S 2.09 0.31 -0.63
H -0.84 -2.36 0.75
H -2.07 -1.65 -0.44
H -0.75 0.79 -1.63
H 1.17 -0.05 1.70
H 0.79 2.33 0.17

Bond lengths, start to saddle to product (Å; atoms in order): C4-H10 1.09, 1.54, 2.33; C4-S6 2.90, 2.95, 1.82; C5-H10 2.18, 1.22, 1.08